Calculated reactions, lowest barriers found (gas phase, electronic energies; relative to separate molecules; ±0.9 kcal/mol)

CC1(O)N=C1N.FC#C[C-]1C2O[S+]12

| product | barrier (kcal/mol) | reaction energy (kcal/mol) | kind |
|---|---|---|---|
| C[C@]1(O)N2[C@@H]3OSC3=C=C(F)[C@@]21N | 21 | -30 |  |